[R]CC(O)CP(C)(C)=O (loss of water): calculated barriers against R (gas phase, no zero-point energy; products apart; closed-shell steps only; lowest routes found; ±3 kJ/mol)

R = vinyl: C=CCC(O)CP(C)(C)=O → C=CC/C=C/P(C)(C)=O.O

| R | barrier (kJ/mol) | reaction energy (kJ/mol) |
|---|---|---|
| bromo | 299 | 79 |
| trifluoromethyl | 296 | 75 |
| vinyl | 299 | 72 |
| H | 290 | 70 |
| methoxy | 302 | 85 |